Isomers, calculated energies in kcal/mol (gas phase, no zero-point energy; best shapes found; ±0.5 kcal/mol)

CC(N)(S)CS < CCC(N)(S)S < CCC([NH3+])([S-])S
0, 2, 21